Loss of formaldehyde: 6 computed examples (gas phase, electronic energies; products apart; closed-shell steps only; machine-learned potential)

reaction energy, barrier in kcal/mol
C=C([SiH3])C(=O)CCO>>C=C(O)C(=C)[SiH3].C=O  33.1 ± 0.6  41.0 ± 0.6
C=C(OC)C(O)CO>>C=O.CO/C(C)=C/O  23.3 ± 0.3  48.2 ± 0.3
C=CC(F)(C=C)OC>>C=C/C(F)=C/C.C=O  9.7 ± 0.6  50.6 ± 0.6
CC[C@](N)(OC)[C@@H](S)C=O>>C=O.CCC(N)(C=S)OC  30.2 ± 0.7  69.8 ± 2.2
CCCCC(=N)OC>>C=O.CCCC[C]N  61.9 ± 0.6  90.2 ± 0.6
COC(C)(N)/C(F)=C/CCO>>C/C=C(\F)C(C)(N)OC.C=O  20.3 ± 0.8  95.0 ± 0.8